Hydrogen transfer between molecules, calculated (gas phase, no zero-point energy; relative to separate molecules; products in contact; machine-learned potential)

(barrier, reaction energy; kcal/mol)
C=C(C)NC.OC1=C(S)CN1 → C[NH+]=C(C)C.OC1=C([S-])CN1: 10.4 ± 0.8, 6.9 ± 0.8
CC1=NNCC1.CC1C(O)=C1O → CC1=[NH+]NCC1.CC1C([O-])=C1O: 18.8 ± 0.8, 17.4 ± 0.8
CC(C)(O)CS.OC=C=C(Cl)Cl → CC(C)(O)C[S-].[OH+]=CC=C(Cl)Cl: 24.1 ± 2.2, 17.5 ± 2.2
C/C(C=N)=C/N.ClC1CN1NBr → C/C(=C\[NH-])CN.ClC1C/[N+]1=N\Br: 52.2 ± 2.2, 46.6 ± 2.2